Computed reactions, easiest found (gas phase, electronic energies; relative to the pair in contact; products in contact; ±0.4 kcal/mol)

From CC=C=O.[C-]#N

| product | barrier (kcal/mol) | reaction energy (kcal/mol) | kind |
|---|---|---|---|
| C#N.CC#C[O-] | 9.9 | 8.1 | hydrogen transfer between molecules |
| C/C=[C-]/OC#N | 52.6 | 29.7 | addition |

From C=C[O-].CC(=C=O)CCO

| product | barrier (kcal/mol) | reaction energy (kcal/mol) | kind |
|---|---|---|---|
| C=CO/C([O-])=C(\C)CCO | 13.5 | -15.0 | addition |
| C/C([C-]=O)=C\CO.CC=O | 42.0 | 33.9 | hydrogen transfer between molecules |
| C=COC(C)([C-]=O)CCO | 46.2 | 31.2 | addition |
| C=CO.C=C[O-].CC=C=O | 63.6 | 9.8 |  |
| C=COCCO.CC#C[O-] | 87.2 | 28.5 | substitution at carbon |